Loss of methylamine, calculated reaction energy and barrier (gas phase, no zero-point energy; products apart; closed-shell steps only; machine-learned potential)

(reaction energy, barrier; kcal/mol)
CC[C@@H](F)O[C@@H](O)NC → CCC(F)OC=O.CN: +6 ± 1, 40 ± 1
C/N=C/ON[C@@H](NC)[C@@H](C)Cl → C/N=C/O/N=C\C(C)Cl.CN: +14 ± 1, 47 ± 1
C=CC([SiH3])CONC → C=CC([SiH3])C=O.CN: -28 ± 1, 59 ± 2
CNC(C)C(C)(C)N → C=CC(C)(C)N.CN: +20 ± 1, 65 ± 1
CNN(C)[C@@H]1O[C@H]1C → C=N[C@@H]1O[C@H]1C.CN: -3 ± 1, 69 ± 1
C/C(S)=C(\SN)C(F)CN → CC(=S)/C(=C\F)SN.CN: +24 ± 1, 69 ± 1
C/N=N/CNC → C=NN=C.CN: +16 ± 1, 70 ± 1
CN[C@@H](F)C[C@@H](S)CO → CN.OCC(S)/C=C/F: +29 ± 1, 76 ± 1
CO[C@@H](N)[C@H](C)CF → CC(C=O)CF.CN: +11 ± 1, 79 ± 1
CCC(CC)CN → C/C=C\CC.CN: +24 ± 1, 84 ± 2
CCCC(O)(CN)CCC → CCCC(=O)CCC.CN: +11 ± 1, 92 ± 1
CC(P)(CN)/C(C=S)=C/CS → CC(=P)/C(C=S)=C/CS.CN: +20 ± 1, 104 ± 1